Easiest reactions found, calculated (gas phase, no zero-point energy; reactants and products apart)

Reactant: CCC1(N)C=NCO1
Product: CCC(=N)/C=N\CO
Reaction energy: +16 ± 1 kcal/mol
Barrier: 54 ± 1 kcal/mol

Reactant: CCC1(N)C=NCO1
Product: C/C=C(N)/C=N\CO
Reaction energy: +16 ± 1 kcal/mol
Barrier: 59 ± 1 kcal/mol

Reactant: CCC1(N)C=NCO1
Product: CCc1cnco1.N
Reaction energy: -1 ± 1 kcal/mol
Barrier: 60 ± 1 kcal/mol

Reactant: CCC1(N)C=NCO1
Product: C=C.NC1=CNCO1
Reaction energy: +39 ± 1 kcal/mol
Barrier: 68 ± 1 kcal/mol

Reactant: CCC1(N)C=NCO1
Product: CC.Nc1cnco1
Reaction energy: +7 ± 1 kcal/mol
Barrier: 70 ± 1 kcal/mol

Reactant: CCC1(N)C=NCO1
Product: CCC1(N)[CH-][NH+]=CO1
Reaction energy: +40 ± 1 kcal/mol
Barrier: 72 ± 1 kcal/mol

Reactant: CCC1(N)C=NCO1
Product: CC[C@]12N[C@H]1NCO2
Reaction energy: +24 ± 1 kcal/mol
Barrier: 78 ± 1 kcal/mol

Reactant: CCC1(N)C=NCO1
Product: CC.N=C1C=NCO1
Reaction energy: +12 ± 1 kcal/mol
Barrier: 88 ± 2 kcal/mol

Reactant: F/C(Br)=C/S.Oc1cnon1
Product: OC1=NON[C@H]1[C@](F)(Br)C=S
Reaction energy: +6 ± 1 kcal/mol
Barrier: 31 ± 1 kcal/mol

Reactant: F/C(Br)=C/S.Oc1cnon1
Product: O[C@]1([C@@](F)(Br)C=S)C=NON1
Reaction energy: +5 ± 1 kcal/mol
Barrier: 35 ± 1 kcal/mol

Reactant: F/C(Br)=C/S.Oc1cnon1
Product: O=c1cnon1[C@H](S)[C@H](F)Br
Reaction energy: -15 ± 1 kcal/mol
Barrier: 35 ± 1 kcal/mol

Reactant: F/C(Br)=C/S.Oc1cnon1
Product: OC1=NON(C(F)(Br)C=S)C1
Reaction energy: +5 ± 1 kcal/mol
Barrier: 42 ± 1 kcal/mol

Reactant: F/C(Br)=C/S.Oc1cnon1
Product: O[C@H]1C=NON1[C@](F)(Br)C=S
Reaction energy: +9 ± 1 kcal/mol
Barrier: 49 ± 1 kcal/mol